Computed reactions, easiest found (gas phase, no zero-point energy; relative to separate molecules; products apart, ions in contact; closed-shell steps only)

product, barrier, reaction energy (kJ/mol)

# C=C(Cl)/C=C\Br
ClC1=CC(Br)C1	201 ± 2	13 ± 2
C#C/C=C\Br.Cl	285 ± 2	119 ± 2
ClC1=C(CBr)C1	295 ± 2	130 ± 2
C=C1[C@H](Br)[C@@H]1Cl	312 ± 9	90 ± 2
C=C=C=CBr.Cl	328 ± 2	156 ± 2
# C#CC(=C)/C=C/Cl
C#CC1=CC(Cl)C1	167 ± 2	32 ± 2
C#CC(=C)C#C.Cl	334 ± 2	141 ± 2
C#CCl.C=C=C=C	362 ± 2	244 ± 2
C=C1C=C(Cl)C1=C	413 ± 3	-19 ± 2
# C=CC(CO)OC(=O)CC(C)=O
CC(=O)CC(=O)OC/C=C/CO	174 ± 2	7 ± 2
C/C=C/OC(=O)CC(C)=O.C=O	199 ± 2	94 ± 2
C=CC(O)COC(=O)CC(C)=O	251 ± 2	-9 ± 2
C=C=O.C=CC(CO)OC(=C)O	273 ± 2	220 ± 2
C=CC(CO)OC(=O)CC(=C)O	286 ± 2	39 ± 2
CC(=O)CC(=O)O[C@H]1CO[C@H]1C	295 ± 2	26 ± 2
# C=CC(OC(=O)CB(O)O)B(O)O
C=C[C@H]1O[C@@](O)(CB(O)O)OB1O	206 ± 4	34 ± 4
C[C@H]1O/C(=C/B(O)O)O[C@@H]1B(O)O	228 ± 4	12 ± 4
C[C@H]1O/C(=C/B(O)O)O[C@H]1B(O)O	248 ± 4	14 ± 4
OB(O)CC1(O)CC=C(B(O)O)O1	276 ± 4	-11 ± 4
O=C(CB(O)O)OC/C=C/B(O)O	277 ± 4	-13 ± 4
C=CC(O/C(O)=C\B(O)O)B(O)O	302 ± 4	81 ± 4
O=C(CB(O)O)OC1CCOB1O	319 ± 4	-23 ± 4
# C#CC(=C)/C=C\[SiH3]
C=C=C1C=C[SiH2]C1	212 ± 2	-117 ± 2
CC1=C=C[SiH2]C=C1	237 ± 2	-47 ± 2
C#CC1=CC[SiH2]C1	268 ± 9	-108 ± 2
# COC1=CNN(C)CC1
C=NCCC(C=N)OC	200 ± 3	-38 ± 3
COC1=C[NH2+]N(C)C[CH-]1	225 ± 3	200 ± 3
COC1=C[N-][NH+](C)CC1	237 ± 3	109 ± 3
C/N=C\CC(C=N)OC	253 ± 3	-36 ± 3
C=NCC/C(=C\N)OC	314 ± 3	-36 ± 3
# C=CC(=C)C=C
C=CC1=CCC1	177 ± 1	25 ± 1
C=C1C=CC1C	431 ± 1	36 ± 1
C=C1C=CCC1	432 ± 1	-77 ± 1
# C1OOO1.CCOPNC
CCO/P=[NH+]\C.[O-]COO	63 ± 3	-86 ± 9